Calculated start, saddle point and product (electronic energies, gas phase; ±0.09 eV)

CC(=O)[C@@H]1C[C@H]1[C@H]1CO1 → CC(=O)[C@@H]1C[C@H]1CC=O

19
reactant, positions in Å
C 0.80 -0.09 1.46
C -0.46 -0.38 0.74
C 0.69 0.24 -0.01
C -1.66 0.46 0.99
C -2.98 0.07 0.52
O -2.62 -0.08 1.90
C 1.43 -0.63 -0.96
C 2.05 0.04 -2.15
O 1.54 -1.83 -0.77
H 0.82 0.74 2.15
H 1.44 -0.93 1.70
H -0.65 -1.42 0.50
H 0.61 1.29 -0.28
H -1.46 1.52 1.15
H -3.09 -0.86 -0.03
H -3.73 0.83 0.32
H 2.77 0.79 -1.82
H 2.54 -0.69 -2.79
H 1.28 0.57 -2.72

19
transition state, 2.51 eV above the reactant
C 0.92 -0.39 1.33
C -0.41 -0.37 0.61
C 0.87 0.22 -0.03
C -1.45 0.55 0.99
C -2.87 0.16 1.10
O -3.54 0.69 2.13
C 1.41 -0.58 -1.17
C 1.85 0.20 -2.38
O 1.47 -1.79 -1.12
H 1.03 0.28 2.17
H 1.41 -1.35 1.40
H -0.71 -1.32 0.19
H 0.89 1.29 -0.12
H -1.17 1.49 1.45
H -2.89 -0.94 1.26
H -3.36 0.28 0.11
H 2.63 0.91 -2.10
H 2.21 -0.47 -3.15
H 1.01 0.79 -2.76

19
product, -0.94 eV relative to the reactant
C 0.58 -0.34 1.20
C -0.65 -0.37 0.37
C 0.61 0.22 -0.21
C -1.80 0.54 0.71
C -2.63 -0.05 1.82
O -2.89 0.52 2.85
C 1.32 -0.58 -1.24
C 2.09 0.18 -2.28
O 1.29 -1.80 -1.22
H 0.63 0.37 2.01
H 1.12 -1.27 1.33
H -0.91 -1.34 -0.05
H 0.65 1.30 -0.31
H -1.45 1.52 1.03
H -3.00 -1.08 1.64
H -2.45 0.67 -0.16
H 2.84 0.80 -1.81
H 2.56 -0.51 -2.98
H 1.41 0.85 -2.82

Bond lengths, start to saddle to product (Å; atoms in order): C4-O6 1.43, 2.38, 2.40; C5-H16 1.08, 1.11, 2.12; C4-H16 2.21, 2.12, 1.09


O=C(O)CC1CC1 → C=CCCC(=O)O

15
reactant, positions in Å
C 1.39 -1.00 -0.17
C 0.81 -1.40 1.17
C -0.07 -0.82 0.10
C -0.62 0.57 0.29
C -1.00 1.24 -1.00
O -0.94 0.75 -2.10
O -1.43 2.50 -0.78
H 1.69 -1.78 -0.85
H 2.00 -0.11 -0.20
H 0.73 -2.45 1.39
H 1.05 -0.77 2.02
H -0.74 -1.50 -0.40
H -1.50 0.56 0.93
H 0.11 1.20 0.80
H -1.67 2.85 -1.65

15
transition state, 3.01 eV above the reactant
C 0.89 -0.92 0.53
C 1.34 -2.23 0.82
C -0.41 -0.30 0.83
C -0.69 1.08 0.36
C -0.76 1.25 -1.14
O -0.52 0.40 -1.96
O -1.12 2.50 -1.48
H 0.32 -1.03 -0.47
H 1.68 -0.19 0.34
H 2.35 -2.51 0.59
H 0.64 -3.02 1.08
H -1.25 -0.96 1.02
H -1.63 1.44 0.77
H 0.08 1.79 0.70
H -1.12 2.54 -2.44

15
product, -0.27 eV relative to the reactant
C 0.83 -1.12 0.19
C 1.42 -1.78 1.18
C -0.63 -0.77 0.17
C -0.86 0.74 0.15
C -0.44 1.37 -1.14
O -0.17 0.79 -2.16
O -0.42 2.72 -1.05
H -1.10 -1.20 -0.71
H 1.41 -0.80 -0.66
H 2.47 -2.01 1.16
H 0.86 -2.13 2.04
H -1.12 -1.19 1.05
H -1.92 0.97 0.29
H -0.33 1.23 0.97
H -0.17 3.04 -1.93

Bond lengths, start to saddle to product (Å; atoms in order): C1-H8 1.08, 1.16, 2.13; C2-C3 1.50, 2.60, 2.50; C3-H8 2.22, 1.66, 1.09


CC=C1CC(C)(N=S)C1 → C=C1CC(C)=NSC1C ([3,3] sigmatropic shift)

20
reactant, positions in Å
C 1.11 -2.85 -0.15
C 1.48 -1.42 -0.38
C 0.61 -0.42 -0.31
C 0.75 1.09 -0.41
C -0.63 1.19 0.33
C -1.64 2.16 -0.25
N -0.33 1.64 1.69
S -0.20 0.62 2.87
C -0.85 -0.32 0.09
H 1.70 -3.28 0.66
H 1.32 -3.46 -1.04
H 0.06 -2.96 0.09
H 2.51 -1.19 -0.62
H 1.59 1.55 0.09
H 0.67 1.47 -1.43
H -2.59 2.08 0.27
H -1.81 1.92 -1.30
H -1.28 3.18 -0.17
H -1.54 -0.49 -0.74
H -1.16 -0.91 0.95

20
transition state, 0.78 eV above the reactant
C 1.08 -2.58 0.67
C 1.36 -1.18 0.23
C 0.54 -0.47 -0.62
C 0.80 0.88 -0.97
C -0.74 1.05 0.17
C -1.63 2.17 -0.30
N -0.10 1.28 1.35
S 0.42 -0.03 2.15
C -0.96 -0.37 -0.37
H 1.51 -2.78 1.65
H 1.52 -3.29 -0.03
H 0.01 -2.77 0.73
H 2.40 -0.86 0.26
H 1.75 1.35 -0.72
H 0.29 1.30 -1.83
H -2.60 2.07 0.18
H -1.79 2.13 -1.38
H -1.19 3.13 -0.03
H -1.57 -0.37 -1.27
H -1.35 -1.07 0.36

20
product, -1.90 eV relative to the reactant
C 0.76 -2.00 1.03
C 1.41 -0.70 0.57
C 0.87 -0.19 -0.73
C 1.63 -0.02 -1.81
C -1.00 1.03 0.43
C -2.33 1.70 0.30
N -0.31 1.28 1.49
S 1.19 0.62 1.81
C -0.59 0.14 -0.71
H 1.23 -2.35 1.94
H 0.86 -2.76 0.26
H -0.30 -1.85 1.24
H 2.49 -0.82 0.49
H 2.69 -0.26 -1.79
H 1.23 0.37 -2.73
H -3.11 0.96 0.10
H -2.33 2.39 -0.55
H -2.58 2.24 1.20
H -0.88 0.62 -1.65
H -1.19 -0.78 -0.65

Changing bonds at start, saddle and product (Å; atoms numbered as listed): C4-C5 1.57, 1.92, 3.62; C2-S8 4.19, 2.42, 1.82